Calculated reactions, lowest barriers found (gas phase, no zero-point energy; relative to the pair in contact; products in contact; from a machine-learned potential, ±3 kJ/mol)

From C=[N+]([O-])[O-].N#CC/C=C/C=O
1. C[N+](=O)[O-].N#C/C=C/C=C\[O-]; barrier 49 kJ/mol, ΔE -64 kJ/mol  (hydrogen transfer between molecules)
2. C=[N+]([O-])OC/C=C/C=O.[C-]#N; barrier 212 kJ/mol, ΔE 115 kJ/mol  (substitution at carbon)
3. C#N.C=C=CC=O.C=[N+]([O-])[O-]; barrier 328 kJ/mol, ΔE 134 kJ/mol  (loss of hydrogen cyanide)
4. C=NO.O=C/C=C/C=C=N[O-]; barrier 381 kJ/mol, ΔE 99 kJ/mol